Computed reactions, easiest found (gas phase, electronic energies; relative to separate molecules; closed-shell steps only; from a machine-learned potential, ±3 kJ/mol)

product, barrier, reaction energy (kJ/mol)

Start: CC(C)N[SiH3].CC1=CNOC1
CC(C)N([SiH3])[C@H]1NOC[C@@H]1C	218	-77
CC(C)N([SiH3])C1(C)CNOC1	278	-54
C[C@H]1CON[C@@H]1C(C)(C)N[SiH3]	354	-116